Isomers, calculated energies in kcal/mol (gas phase, no zero-point energy; best shapes found)

C=C/C(=C/CC)OC < C/C=C(/OC)C1CC1 < C=C[C-](CCC)[O+]=C
0.0, 7.2 ± 0.3, 39.2 ± 2.0

O=C(CO)C1=NSCN1 < O=C(CO)C1=NSNC1 < C=[NH+]/C(=N\[S-])C(=O)CO < C=[NH+]/C(=N/[S-])C(=O)CO < O=C(CO)C1(N=S)CN1
0.0, 9.6 ± 2.1, 33.8 ± 2.1, 39.3 ± 2.1, 49.5 ± 2.1

C[C@H](Br)[C@H]1CO[Si@@H](C)C1 < C=C(C[Si@H](C)O)[C@H](C)Br < C[C@H](Br)[C@@]1(CO)C[Si@@H]1C
0.0, 2.3 ± 0.6, 54.4 ± 0.6

CC(CC(=O)O)OO < CC1CC(O)(O)OO1 < CC(C=C(O)O)OO
0.0, 5.3 ± 0.3, 21.7 ± 0.3

CCC1=C[C@H](O)[C@@H](C)C1 < CCCC1=CC(O)CC1 < CCCC(=C=CO)CC
0.0, 1.2 ± 0.4, 29.9 ± 0.4

C=C=C(O)NC=O < O=CN=C=CCO < O=CNC#CCO < O/C=N/C#CCO
0.0, 5.9 ± 0.5, 9.2 ± 0.5, 17.1 ± 0.5

C=C1CNC/C(=C(\C)Cl)C1 < C=C(Cl)[C@]12CNC[C@@]1(C)C2 < C/C(Cl)=C1\CN2CC2(C)C1 < C=C1CN2C[C@]2([C@H](C)Cl)C1 < C=C(CN)CC(=C)C(=C)Cl < C[C@]1(Cl)C[C@]23CNC[C@@]21C3
0.0, 5.9 ± 0.7, 6.1 ± 0.7, 8.5 ± 0.7, 13.5 ± 0.7, 20.0 ± 0.7

C=C1NC(F)=NO1 < C#CN/C(F)=N/O < C=C=N/C(F)=[NH+]/[O-] < C=C1NC1(F)N=O < C=C([NH-])C(F)=[N+]=O < C=C1[N-]C1(F)[NH+]=O < O=NCC1=C(F)N1
0.0, 34.4 ± 0.5, 34.6 ± 0.5, 51.2 ± 0.5, 54.8 ± 2.1, 73.7 ± 2.1, 88.8 ± 0.5

C=CC(F)C(N)=S < C=CC(F)C(=N)S < N/C(S)=C/C=C/F < N[C@]12S[C@H]1C[C@H]2F < N[C@]1(S)C=C[C@H]1F < [NH3+][C@]1([S-])C=C[C@H]1F
0.0, 12.7 ± 0.5, 13.2 ± 0.5, 20.0 ± 0.5, 26.7 ± 0.5, 51.3 ± 0.5

CC(F)(CC=O)OCO < OCO[C@@]1(F)C[C@@H](O)C1 < CC(O)/C=C(\F)OCO
0.0, 13.5 ± 0.6, 15.2 ± 0.6